Easiest computed reactions found for S=C=NCc1cccs1, by partner (gas phase, electronic energies; relative to the pair in contact; products in contact; machine-learned potential, ±0.8 kcal/mol)

- methoxide → CO.S=[C-]/N=C/c1cccs1 (barrier 0.5 kcal/mol, reaction energy -10.4 kcal/mol)
- methanethiolate → CS/C([S-])=N\Cc1cccs1 (barrier 4.4 kcal/mol, reaction energy -13.0 kcal/mol)
- cyanomethanide → CC#N.S=[C-]N=Cc1cccs1 (barrier 6.0 kcal/mol, reaction energy -13.2 kcal/mol)
- hydroxide → N#C[S-].OCc1cccs1 (barrier 13.9 kcal/mol, reaction energy -48.0 kcal/mol)
- chloride → ClCc1cccs1.N#C[S-] (barrier 25.4 kcal/mol, reaction energy -1.1 kcal/mol)